Calculated reactions, lowest barriers found (electronic energies, gas phase; reactants and products apart; closed-shell steps only; from a machine-learned potential)

CC1(N)CN1CBr

| product | barrier (kcal/mol) | reaction energy (kcal/mol) | kind |
|---|---|---|---|
| [CH2-]/[N+](CBr)=C(/C)N | 49 ± 1 | 26 ± 1 | ring opening |
| C=NC(C)(N)CBr | 54 ± 1 | -14 ± 1 |  |
| CC(=N)CNCBr | 56 ± 1 | -16 ± 1 |  |
| C.N=C1CN1CBr | 111 ± 1 | 28 ± 1 | loss of methane |

NCNC(=O)N=O

| product | barrier (kcal/mol) | reaction energy (kcal/mol) | kind |
|---|---|---|---|
| C=N.N=C(O)N=O | 37 ± 2 | 35 ± 2 |  |
| O=C1NCNN1O | 45 ± 2 | 0 ± 2 |  |
| NC/N=C(\[O-])[NH+]=O | 45 ± 2 | 31 ± 2 | [1,3] hydrogen shift |
| NC/N=C(\O)N=O | 46 ± 2 | 14 ± 2 |  |
| [NH3+]C/N=C(\[O-])N=O | 46 ± 2 | 37 ± 2 | [1,3] hydrogen shift |
| N=C(N=O)OCN | 48 ± 2 | 14 ± 2 | [1,3] shift of a group |
| O=NC1(O)NCN1 | 69 ± 2 | 25 ± 2 |  |

CCC(C)(N)C(C)(C)N

| product | barrier (kcal/mol) | reaction energy (kcal/mol) | kind |
|---|---|---|---|
| C=C(CC)C(C)(C)N.N | 68 ± 1 | 15 ± 1 | loss of ammonia |
| C=C(C)C(C)(N)CC.N | 72 ± 1 | 15 ± 1 | loss of ammonia |
| C.C/C=C(/N)C(C)(C)N | 96 ± 1 | 18 ± 1 | loss of methane |
| CC(C)N.CCC(C)=N | 96 ± 1 | 13 ± 1 |  |
| CC.CC(=N)C(C)(C)N | 97 ± 1 | 12 ± 1 | loss of ethane |

CPC1(S)CC1.O/C=C\NS

| product | barrier (kcal/mol) | reaction energy (kcal/mol) | kind |
|---|---|---|---|
| CPC1(SC(O)CNS)CC1 | 43 ± 1 | -20 ± 1 | addition |

CC(N)(CO)SN

| product | barrier (kcal/mol) | reaction energy (kcal/mol) | kind |
|---|---|---|---|
| CC(=N)CO.NS | 42 ± 1 | 21 ± 1 |  |
| C[C@@H](N)[C@H](O)SN | 75 ± 1 | 1 ± 1 |  |
| C/C(=C\O)SN.N | 75 ± 1 | 17 ± 1 | loss of ammonia |
| CC([NH3+])([CH-]O)SN | 77 ± 1 | 68 ± 1 | [1,3] hydrogen shift |
| CCC(N)(O)SN | 96 ± 1 | -4 ± 1 |  |

C1C[C@@H]2CO[C@H]1CS2

| product | barrier (kcal/mol) | reaction energy (kcal/mol) | kind |
|---|---|---|---|
| OCC1CCC=CS1 | 75 ± 1 | 4 ± 1 |  |
| SCC1CC=CCO1 | 76 ± 2 | 12 ± 1 |  |
| SCC1CCC=CO1 | 76 ± 2 | 9 ± 1 |  |
| OCC1CC=CCS1 | 78 ± 1 | 7 ± 1 |  |
| C1C[C@@H]2CS[C@H](C1)O2 | 80 ± 1 | -6 ± 1 |  |
| C1CC2C[OH+][C-]1CS2 | 86 ± 1 | 79 ± 1 | [1,2] hydrogen shift |
| O=CC1CCCCS1 | 88 ± 2 | -5 ± 1 |  |
| C[C@]12CC[C@H](CO1)S2 | 90 ± 1 | -2 ± 1 |  |
| CCC1COC=CS1 | 117 ± 1 | 10 ± 1 |  |
| C=CC1C[OH+][CH-]CS1 | 120 ± 1 | 101 ± 1 |  |